Easiest reactions found, calculated (gas phase, electronic energies; relative to separate molecules; products apart, ions in contact; closed-shell steps only; from a machine-learned potential)

reactant: CNC1=C(Cl)COCS1
product: C=C(Cl)C(=S)NC.C=O
barrier: 25.1 ± 0.7 kcal/mol
reaction energy: 10.2 ± 0.6 kcal/mol

reactant: CNC1=C(Cl)COCS1
product: CN=C=C(Cl)COCS
barrier: 71.6 ± 0.6 kcal/mol
reaction energy: 28.0 ± 0.7 kcal/mol

reactant: CNC1=C(Cl)COCS1
product: C/[NH+]=C1\C=COCS1.[Cl-]
barrier: 78.7 ± 0.6 kcal/mol
reaction energy: 14.3 ± 0.7 kcal/mol

---

reactant: C=C(O)C1(F)[C]N=CC1
product: C=CN=C=C(F)C(=C)O
barrier: 12.3 ± 2.1 kcal/mol
reaction energy: -33.5 ± 2.1 kcal/mol

reactant: C=C(O)C1(F)[C]N=CC1
product: C=C1O[C@H]2C[C@]1(F)[C]N2
barrier: 38.6 ± 2.1 kcal/mol
reaction energy: -34.6 ± 2.1 kcal/mol

---

reactant: C=C(N)C1NS1.C=CCSC=S
product: C=C(N)C1SN1C=S.C=CCS
barrier: 34.0 ± 0.9 kcal/mol
reaction energy: 6.3 ± 0.8 kcal/mol

reactant: C=C(N)C1NS1.C=CCSC=S
product: C[C@H](CSC=S)CC(=N)[C@H]1NS1
barrier: 35.3 ± 0.8 kcal/mol
reaction energy: -29.0 ± 0.8 kcal/mol

---

reactant: CN[C@](C)(N)[C@@H](F)Br
product: CC(=N)C(F)Br.CN
barrier: 55.4 ± 0.6 kcal/mol
reaction energy: 17.6 ± 0.6 kcal/mol

reactant: CN[C@](C)(N)[C@@H](F)Br
product: C/N=C(\C)C(F)Br.N
barrier: 59.0 ± 0.6 kcal/mol
reaction energy: 12.5 ± 0.6 kcal/mol

reactant: CN[C@](C)(N)[C@@H](F)Br
product: C[NH2+]C(C)(N)[C-](F)Br
barrier: 60.0 ± 0.6 kcal/mol
reaction energy: 51.3 ± 0.6 kcal/mol

reactant: CN[C@](C)(N)[C@@H](F)Br
product: C/N=C(/C)C(F)Br.N
barrier: 62.3 ± 0.6 kcal/mol
reaction energy: 14.8 ± 0.6 kcal/mol

reactant: CN[C@](C)(N)[C@@H](F)Br
product: CNC(C)([NH3+])[C-](F)Br
barrier: 65.5 ± 0.6 kcal/mol
reaction energy: 57.9 ± 0.6 kcal/mol

reactant: CN[C@](C)(N)[C@@H](F)Br
product: C.C/N=C(/N)C(F)Br
barrier: 103.1 ± 0.6 kcal/mol
reaction energy: 11.6 ± 0.6 kcal/mol